Computed reactions, easiest found (gas phase, no zero-point energy; relative to separate molecules; products apart, ions in contact; closed-shell steps only)

{"reactant": "CC(O)B1CNSC1", "reactions_kcal_mol": [{"product": "CC(O)B1NCCS1", "reaction_energy": -61.3, "barrier": 34.4, "error": 0.6}, {"product": "B1CNSC1.C=CO", "reaction_energy": 28.8, "barrier": 34.7, "error": 0.6}, {"product": "CB(CN=S)C(C)O", "reaction_energy": 22.4, "barrier": 66.2, "error": 2.1}, {"product": "C=CB1CNSC1.O", "reaction_energy": 8.6, "barrier": 67.0, "error": 0.6, "type": "loss of water"}]}

* * *

{"reactant": "C=C(N)CO", "reactions_kcal_mol": [{"product": "CC1(N)CO1", "reaction_energy": 8.5, "barrier": 49.1, "error": 0.3}, {"product": "CC(=N)CO", "reaction_energy": -5.7, "barrier": 64.1, "error": 0.3, "type": "[1,3] hydrogen shift"}, {"product": "C/C(N)=C/O", "reaction_energy": -2.6, "barrier": 70.1, "error": 0.4, "type": "[1,3] hydrogen shift"}, {"product": "C=C(N)C=O.[H][H]", "reaction_energy": 20.7, "barrier": 94.5, "error": 0.4, "type": "loss of hydrogen"}]}

* * *

{"reactant": "C=C1CN2C(O1)N2C", "reactions_kcal_mol": [{"product": "C=C1C=NC(NC)O1", "reaction_energy": -36.5, "barrier": 47.6, "error": 0.6}, {"product": "C=NC1NCC(=C)O1", "reaction_energy": -26.6, "barrier": 59.1, "error": 0.6}, {"product": "C#CCN1C(O)N1C", "reaction_energy": 29.1, "barrier": 86.1, "error": 0.6}]}

* * *

{"reactant": "CCOC(C)(OCl)C(C)=S", "reactions_kcal_mol": [{"product": "CC#[S+].CCOC(C)=O.[Cl-]", "reaction_energy": 27.6, "barrier": 33.8, "error": 2.1}, {"product": "CCOC(C)=O.C[C]SCl", "reaction_energy": -21.5, "barrier": 44.8, "error": 2.1}, {"product": "C/C(S)=C(\\C)OCl.CC=O", "reaction_energy": 10.8, "barrier": 47.9, "error": 0.7, "type": "loss of acetaldehyde"}, {"product": "C=C(OCC)C(C)=S.OCl", "reaction_energy": 18.3, "barrier": 51.3, "error": 0.7}, {"product": "C=C(S)C(C)(OCl)OCC", "reaction_energy": 2.2, "barrier": 67.9, "error": 0.7, "type": "[1,3] hydrogen shift"}]}

* * *

{"reactant": "CC1=NNC1C.ClC1COC=N1", "reactions_kcal_mol": [{"product": "CC1=C(C)N([C@@H]2N[C@@H](Cl)CO2)N1", "reaction_energy": -5.5, "barrier": 39.5, "error": 0.8, "type": "addition"}]}

* * *

{"reactant": "CC1(CO)CC(=S)CN1N", "reactions_kcal_mol": [{"product": "CC1(CO)CC(=S)C=N1.N", "reaction_energy": -13.2, "barrier": 55.4, "error": 0.7, "type": "loss of ammonia"}, {"product": "C=O.CC1CC(=S)CN1N", "reaction_energy": 22.8, "barrier": 99.1, "error": 0.7, "type": "loss of formaldehyde"}, {"product": "CC(C)(CO)N1CC(=S)N1", "reaction_energy": 11.6, "barrier": 99.9, "error": 0.7}]}

* * *

{"reactant": "C=CC1CNCCC1=S", "reactions_kcal_mol": [{"product": "C=CC1CNCSC1=C", "reaction_energy": 3.3, "barrier": 48.8, "error": 0.7, "type": "[1,3] shift of a group"}, {"product": "C=C[C@@H]1C=[NH+]CC[C@@H]1[S-]", "reaction_energy": 38.5, "barrier": 57.6, "error": 0.6, "type": "hydrogen shift"}, {"product": "C=CC1CNCC=C1S", "reaction_energy": 1.3, "barrier": 60.8, "error": 0.6, "type": "[1,3] hydrogen shift"}, {"product": "C[C@@H]1SC2=CCNC[C@@H]21", "reaction_energy": 0.4, "barrier": 61.1, "error": 0.7}, {"product": "C=CC1=C(S)CCNC1", "reaction_energy": -2.6, "barrier": 65.0, "error": 0.6, "type": "[1,3] hydrogen shift"}, {"product": "C[C@@H]1[C@@H]2CN1CCC2=S", "reaction_energy": 10.3, "barrier": 78.9, "error": 0.6}]}

* * *

{"reactant": "C[C@@H]([C@@H](CO)PO)C(N)(F)F", "reactions_kcal_mol": [{"product": "C/C(=C(\\N)F)C(CO)PO.F", "reaction_energy": 23.3, "barrier": 44.0, "error": 0.8, "type": "loss of hydrogen fluoride"}, {"product": "C[C@H](C(=N)F)[C@@H](CO)PO.F", "reaction_energy": 17.3, "barrier": 47.6, "error": 0.8, "type": "loss of hydrogen fluoride"}, {"product": "C=C(PO)C(C)C(N)(F)F.O", "reaction_energy": 9.4, "barrier": 66.6, "error": 0.8, "type": "loss of water"}, {"product": "CC(CCO)C(N)(F)F.O=P", "reaction_energy": 25.6, "barrier": 76.7, "error": 0.8}, {"product": "CC(CCO)C(F)(F)NPO", "reaction_energy": -5.2, "barrier": 85.2, "error": 0.8}, {"product": "CC(=C(F)F)C(CO)PO.N", "reaction_energy": 30.6, "barrier": 86.1, "error": 0.8, "type": "loss of ammonia"}, {"product": "CC(CCOPO)C(N)(F)F", "reaction_energy": -14.4, "barrier": 91.7, "error": 0.8}]}